Loss of hydrogen: 12 computed examples (gas phase, no zero-point energy; products apart; closed-shell steps only; from a machine-learned potential)

barrier, reaction energy in kcal/mol
- C/C=C(\O)OCO → C=CC(=O)OCO.[H][H]: 60.3 ± 0.3, 9.4 ± 0.3
- CC(C)(O)CS → CC(C)(O)C=S.[H][H]: 81.2 ± 0.4, 34.7 ± 0.4
- C=C(O)CC(O)[SiH2]C → C=C1C[C@H](O)[Si@H](C)O1.[H][H]: 47.6 ± 0.6, -9.1 ± 0.6
- CC(CN=N)C(C)(C)CN → CC(C=[N+]=[N-])C(C)(C)CN.[H][H]: 56.4 ± 0.7, 26.3 ± 0.7
- CC(N)C(=N)N → CC(=N)C(=N)N.[H][H]: 104.3 ± 0.4, 26.4 ± 0.4
- CN(C)C1NCCCO1 → CN(C)C1N=CCCO1.[H][H]: 108.5 ± 0.6, 31.0 ± 0.6
- N[SiH2]Cl → N=[SiH]Cl.[H][H]: 81.1 ± 0.2, 59.9 ± 0.2
- CNC1=C(F)C1 → C/N=C1C=C\1F.[H][H]: 80.4 ± 0.4, 29.7 ± 0.4
- C/C=C/[SiH](N)F → CC1=C[Si]1(N)F.[H][H]: 86.7 ± 0.4, 49.4 ± 0.4
- CC1(OP)CCC1 → C[C@@]12C[C@@H](C1)PO2.[H][H]: 91.8 ± 0.5, 20.4 ± 0.5
- CC([SiH3])(Br)PCO → CC1(Br)[SiH2]OCP1.[H][H]: 38.2 ± 0.5, -14.2 ± 0.5
- CC(Cl)CC=N → CC(Cl)CC#N.[H][H]: 103.8 ± 2.1, 15.5 ± 0.4